Easiest reactions found, calculated (electronic energies, gas phase; reactants and products apart; closed-shell steps only; from a machine-learned potential)

{
 "reactant": "COCOCC(C)F",
 "reactions_kcal_mol": [
  {
   "product": "C=CCOCOC.F",
   "barrier": 60.9,
   "reaction_energy": 16.9,
   "error": 0.6,
   "type": "loss of hydrogen fluoride"
  },
  {
   "product": "C/C=C/OCOC.F",
   "barrier": 67.3,
   "reaction_energy": 12.6,
   "error": 0.6,
   "type": "loss of hydrogen fluoride"
  },
  {
   "product": "C/C=C\\OCOC.F",
   "barrier": 68.5,
   "reaction_energy": 15.2,
   "error": 0.6,
   "type": "loss of hydrogen fluoride"
  },
  {
   "product": "CC(F)C=O.COC",
   "barrier": 77.1,
   "reaction_energy": 14.3,
   "error": 0.6
  },
  {
   "product": "C=O.COCC(C)F",
   "barrier": 80.5,
   "reaction_energy": 16.9,
   "error": 0.6,
   "type": "loss of formaldehyde"
  }
 ]
}

{
 "reactant": "C[C@](F)(Cl)[C@@H](O)[SiH3]",
 "reactions_kcal_mol": [
  {
   "product": "C/C(Cl)=C/O.F[SiH3]",
   "barrier": 36.4,
   "reaction_energy": -24.2,
   "error": 0.5
  },
  {
   "product": "C/C(F)=C\\O.[SiH3]Cl",
   "barrier": 41.9,
   "reaction_energy": -5.0,
   "error": 0.5
  },
  {
   "product": "C=C(F)C(O)[SiH3].Cl",
   "barrier": 45.3,
   "reaction_energy": 23.3,
   "error": 0.5,
   "type": "loss of hydrogen chloride"
  },
  {
   "product": "C/C(F)=C(/O)[SiH3].Cl",
   "barrier": 48.6,
   "reaction_energy": 15.1,
   "error": 0.5,
   "type": "loss of hydrogen chloride"
  },
  {
   "product": "CC([SiH3])(Cl)C=O.F",
   "barrier": 49.9,
   "reaction_energy": 4.0,
   "error": 0.5,
   "type": "loss of hydrogen fluoride"
  },
  {
   "product": "C[C@H](F)[C@](O)([SiH3])Cl",
   "barrier": 59.0,
   "reaction_energy": -0.8,
   "error": 0.5
  },
  {
   "product": "C/C(Cl)=C(\\O)[SiH3].F",
   "barrier": 62.9,
   "reaction_energy": 10.9,
   "error": 0.5,
   "type": "loss of hydrogen fluoride"
  }
 ]
}

{
 "reactant": "CC#C/C(=C/CO)ONC",
 "reactions_kcal_mol": [
  {
   "product": "C=N.CC#CC(=O)CCO",
   "barrier": 26.9,
   "reaction_energy": -31.5,
   "error": 0.8
  }
 ]
}

{
 "reactant": "NCc1cccc[n+]1[B-](F)(F)F",
 "reactions_kcal_mol": [
  {
   "product": "F[B-](F)(F)[N+]1=CC=CCC12CN2",
   "barrier": 83.3,
   "reaction_energy": 39.1,
   "error": 0.8
  }
 ]
}

{
 "reactant": "C=C=C(O)N(C)C(C)C",
 "reactions_kcal_mol": [
  {
   "product": "C=CC(=O)N(C)C(C)C",
   "barrier": 27.1,
   "reaction_energy": -39.2,
   "error": 0.6,
   "type": "[1,3] hydrogen shift"
  },
  {
   "product": "C=C/C(O)=N\\C.C=CC",
   "barrier": 48.7,
   "reaction_energy": -8.0,
   "error": 0.6,
   "type": "loss of propene"
  }
 ]
}

{
 "reactant": "CNCNN(C)CCO",
 "reactions_kcal_mol": [
  {
   "product": "C=O.CNCNN(C)C",
   "barrier": 83.2,
   "reaction_energy": 21.7,
   "error": 0.6,
   "type": "loss of formaldehyde"
  }
 ]
}

{
 "reactant": "C/C=C/NOC.C=C1NC1N",
 "reactions_kcal_mol": [
  {
   "product": "CC[C@H](CC1=N[C@H]1N)NOC",
   "barrier": 33.7,
   "reaction_energy": -31.5,
   "error": 0.8,
   "type": "addition"
  }
 ]
}

{
 "reactant": "C/C(S)=C(/O)C(O)Cl",
 "reactions_kcal_mol": [
  {
   "product": "C/C(S)=C(/O)C=O.Cl",
   "barrier": 22.8,
   "reaction_energy": 12.0,
   "error": 0.6,
   "type": "loss of hydrogen chloride"
  },
  {
   "product": "CC(=S)/C(O)=C/O.Cl",
   "barrier": 34.2,
   "reaction_energy": 5.0,
   "error": 0.6,
   "type": "loss of hydrogen chloride"
  },
  {
   "product": "C[C@H](S)[C@](O)(Cl)C=O",
   "barrier": 57.8,
   "reaction_energy": -4.6,
   "error": 0.6
  },
  {
   "product": "CC(=S)C(=O)C(O)Cl.[H][H]",
   "barrier": 65.3,
   "reaction_energy": 26.0,
   "error": 0.6,
   "type": "loss of hydrogen"
  }
 ]
}

{
 "reactant": "C/C=C(/CO)C(F)(C=O)ON",
 "reactions_kcal_mol": [
  {
   "product": "C/C=C1/CO[C@H](O)[C@@]1(F)ON",
   "barrier": 37.7,
   "reaction_energy": -8.8,
   "error": 0.8
  },
  {
   "product": "C=C/C(CO)=C(\\F)ON.C=O",
   "barrier": 68.5,
   "reaction_energy": 30.0,
   "error": 0.8,
   "type": "loss of formaldehyde"
  },
  {
   "product": "CC[C@H](C=O)[C@](F)(C=O)ON",
   "barrier": 71.7,
   "reaction_energy": -10.6,
   "error": 0.8
  },
  {
   "product": "CC[C@H](C=O)[C@@](F)(C=O)ON",
   "barrier": 72.7,
   "reaction_energy": -11.7,
   "error": 0.8
  },
  {
   "product": "C=CC(=C)C(F)(C=O)ON.O",
   "barrier": 76.2,
   "reaction_energy": 12.1,
   "error": 0.8,
   "type": "loss of water"
  }
 ]
}

{
 "reactant": "O=c1cc(C2CO2)cc[nH]1",
 "reactions_kcal_mol": [
  {
   "product": "Oc1cc(C2CO2)ccn1",
   "barrier": 37.0,
   "reaction_energy": -0.9,
   "error": 0.7,
   "type": "hydrogen shift"
  },
  {
   "product": "O=CCc1cc[nH]c(=O)c1",
   "barrier": 53.5,
   "reaction_energy": -21.7,
   "error": 2.1
  },
  {
   "product": "CC(=O)c1cc[nH]c(=O)c1",
   "barrier": 63.9,
   "reaction_energy": -29.1,
   "error": 2.1
  },
  {
   "product": "O=C1CC(C2CO2)=CC=N1",
   "barrier": 72.2,
   "reaction_energy": 22.8,
   "error": 0.7,
   "type": "[1,5] hydrogen shift"
  },
  {
   "product": "O=C/C=C1/C=CNC(=O)C1",
   "barrier": 74.7,
   "reaction_energy": -13.1,
   "error": 2.1
  }
 ]
}

{
 "reactant": "C=C=C(O)C(C)(F)CC",
 "reactions_kcal_mol": [
  {
   "product": "C=C=C(O)/C(C)=C\\C.F",
   "barrier": 61.3,
   "reaction_energy": 14.5,
   "error": 0.7,
   "type": "loss of hydrogen fluoride"
  },
  {
   "product": "C=C=C(O)C(=C)CC.F",
   "barrier": 61.4,
   "reaction_energy": 13.9,
   "error": 0.6,
   "type": "loss of hydrogen fluoride"
  },
  {
   "product": "C#C/C(O)=C(\\C)CC.F",
   "barrier": 63.8,
   "reaction_energy": 12.4,
   "error": 0.7,
   "type": "loss of hydrogen fluoride"
  },
  {
   "product": "C#C/C(O)=C(/C)CC.F",
   "barrier": 65.5,
   "reaction_energy": 12.4,
   "error": 0.7,
   "type": "loss of hydrogen fluoride"
  },
  {
   "product": "C/C=C(/C)F.CC#CO",
   "barrier": 67.2,
   "reaction_energy": 31.3,
   "error": 0.6
  },
  {
   "product": "CCC(C)(F)C#CCO",
   "barrier": 77.0,
   "reaction_energy": 4.2,
   "error": 0.6,
   "type": "[1,3] shift of a group"
  },
  {
   "product": "C=C=C=O.CCC(C)F",
   "barrier": 99.1,
   "reaction_energy": 20.4,
   "error": 0.6
  }
 ]
}

{
 "reactant": "CC1(C(F)(S)C=O)CC1",
 "reactions_kcal_mol": [
  {
   "product": "CC1([C@]2(F)S[C@@H]2O)CC1",
   "barrier": 34.1,
   "reaction_energy": 2.6,
   "error": 0.7
  },
  {
   "product": "CC1([C@]2(F)S[C@H]2O)CC1",
   "barrier": 34.5,
   "reaction_energy": 2.0,
   "error": 0.6
  },
  {
   "product": "CC1(C(=S)C=O)CC1.F",
   "barrier": 45.6,
   "reaction_energy": 7.6,
   "error": 0.6,
   "type": "loss of hydrogen fluoride"
  },
  {
   "product": "CC[C@]1(C)S[C@@]1(F)C=O",
   "barrier": 49.2,
   "reaction_energy": -10.1,
   "error": 0.7
  },
  {
   "product": "C/C(CCC=O)=C(\\F)S",
   "barrier": 59.6,
   "reaction_energy": -8.2,
   "error": 0.6
  },
  {
   "product": "CC1(C(S)=C=O)CC1.F",
   "barrier": 63.6,
   "reaction_energy": 9.6,
   "error": 0.7,
   "type": "loss of hydrogen fluoride"
  },
  {
   "product": "C=O.CC1(C(F)=S)CC1",
   "barrier": 70.0,
   "reaction_energy": 18.2,
   "error": 2.1,
   "type": "loss of formaldehyde"
  },
  {
   "product": "CC1=CC1.O/C=C(/F)S",
   "barrier": 77.4,
   "reaction_energy": 57.4,
   "error": 0.6
  }
 ]
}